Calculated reaction energies (gas phase, electronic energies; relative to separate molecules; ±0.5 kcal/mol)

Reactant: C=CC=O.c1ccoc1
Product: O=C[C@@H]1C[C@@H]2C=C[C@H]1O2
Reaction energy: -10 kcal/mol

Reactant: C=CC=O.c1ccoc1
Product: O=C[C@@H]1C[C@H]2C=C[C@@H]1O2
Reaction energy: -11 kcal/mol

Reactant: C=CC=O.c1ccoc1
Product: C1=CO[C@@H]2C=CO[C@@H]2C1
Reaction energy: -10 kcal/mol

Reactant: C=CC=O.c1ccoc1
Product: C=C[C@@H]1O[C@H]2C=C[C@@H]1O2
Reaction energy: +6 kcal/mol

Reactant: C=CC=O.c1ccoc1
Product: C1=CO[C@@H]2OC=C[C@@H]2C1
Reaction energy: -12 kcal/mol

Reactant: C=CC=O.c1ccoc1
Product: O/C=C\Cc1ccco1
Reaction energy: -18 kcal/mol

Reactant: C=CC=O.c1ccoc1
Product: O=C=CCC1CC=CO1
Reaction energy: -7 kcal/mol

Reactant: C=CC=O.c1ccoc1
Product: C=CC(=O)C1C=CCO1
Reaction energy: -6 kcal/mol

Reactant: C=CC=O.c1ccoc1
Product: C=C(C=O)C1C=CCO1
Reaction energy: -6 kcal/mol